Isomers by computed energy, kcal/mol (gas phase, electronic energies; best shapes found)

COCCC(=O)N=[N+]=[N-] < COC1CC(=O)N=NN1 < COCCc1nnno1 < COCC/N=N\N=C=O < COCC1C(=O)N1N=N
0.0, 6.9 ± 0.6, 13.1 ± 0.6, 18.1 ± 0.6, 51.8 ± 0.6

CS(=O)(=O)c1cnn[nH]1 < CS(=O)(=O)C1C=NN=N1 < C[n+]1ncc(S(=O)[O-])[nH]1 < C=S(=O)(O)c1cnn[nH]1
0.0, 23.8 ± 0.6, 26.1 ± 0.6, 47.2 ± 0.6

C#C[C@@H]1CC(C)=[O+][C@]1(C)O < [CH2+]/C(=C/CC(C)=O)C(C)=O < C=C=CC/C(C)=[O+]\C(C)=O
0.0, 12.8 ± 0.4, 13.7 ± 0.4

COCCC(=O)Br < COCC(=O)CBr < CO/C=C(/O)CBr < COC/C(O)=C\Br < CO[C@@H]1O[C@@H]1CBr < COCC1(Br)CO1
0.0, 9.0 ± 0.5, 16.9 ± 0.5, 18.1 ± 0.5, 25.7 ± 0.5, 32.9 ± 0.5

C[C@@H]1S[C@@]1(C)C(=N)[SiH3] < C=C(S)/C(C)=C(\N)[SiH3] < C/C(S)=C(/C)C(=N)[SiH3]
0.0, 3.7 ± 0.6, 3.9 ± 0.6

C=C(NC)C(C)=C=CCl < CN/C(C)=C(\C)C#CCl < C/N=C(\C)C(C)C#CCl < CN[C@@H]1C[C@@]1(C)C#CCl
0.0, 5.6 ± 0.7, 7.3 ± 0.7, 20.7 ± 0.7

CCC1=NCNC1F < F/C=C1\CCNCN1 < FC1NCNC12CC2 < C=NC(F)C1(N)CC1 < C=NC1(C(N)F)CC1 < F[C@@H]1NC[NH2+][C@]12[CH-]C2
0.0, 15.6 ± 0.6, 19.0 ± 0.6, 26.6 ± 0.6, 27.0 ± 0.6, 89.2 ± 0.6

CC1(S)CN(CF)CO1 < CC(=S)CN(CO)CF < C/C(S)=C/N(CO)CF < C=C(S)CN(CO)CF
0.0, 6.0 ± 0.7, 6.3 ± 0.7, 11.6 ± 0.7

Clc1ccc(-c2cn[nH]n2)cc1 < Clc1ccc(-c2cnn[nH]2)cc1 < ClC1=CC/C(=C2/C=NN=N2)C=C1 < ClC1=C[C@@H]2[C@H](C=C1)[C@]21C=NN=N1
0.0, 5.2 ± 0.8, 51.0 ± 0.8, 62.1 ± 0.8

O=C(O)C1=CC=CC1 < O=C(O)C1C=CC=C1 < O[C@@]12O[C@H]3C=C[C@@H]1[C@H]32
0.0, 6.6 ± 0.3, 65.4 ± 0.3